Computed reactions, easiest found (gas phase, electronic energies; products apart; from a machine-learned potential)

reaction, barrier, reaction energy (kJ/mol)
C[C@@H]1OC(O)(O)[C@H]1C -> C[C@H](O)[C@H](C)C(=O)O | 136 ± 1 | -93 ± 1
C[C@@H]1OC(O)(O)[C@H]1C -> C[C@@H]1OC(=O)[C@H]1C.O | 169 ± 1 | -7 ± 1
C[C@@H]1OC(O)(O)[C@H]1C -> C/C=C/C.O=C(O)O | 220 ± 1 | -37 ± 1
C[C@@H]1OC(O)(O)[C@H]1C -> CCC(C)OC(=O)O | 284 ± 1 | -109 ± 1
CC(F)(Br)C1CC1 -> Br.C=C(F)C1CC1 | 203 ± 2 | +92 ± 2
CC(F)(Br)C1CC1 -> Br.CC(F)=C1CC1 | 232 ± 2 | +134 ± 2
CC(F)(Br)C1CC1 -> C=C(Br)C1CC1.F | 265 ± 2 | +74 ± 2
CC(F)(Br)C1CC1 -> FC(CBr)C1CC1 | 279 ± 2 | +17 ± 2
CC(F)(Br)C1CC1 -> C/C=C/C(C)(F)Br | 288 ± 9 | -27 ± 2
CC(F)(Br)C1CC1 -> C=CCC(C)(F)Br | 291 ± 9 | -20 ± 2
CC(F)(Br)C1CC1 -> C=C(C)C(C)(F)Br | 318 ± 9 | -27 ± 2
CC(F)(Br)C1CC1 -> C/C(Br)=C/CCF | 325 ± 2 | -14 ± 2
CC(F)(Br)C1CC1 -> C[C@@]1(Br)CC[C@H]1F | 328 ± 2 | -14 ± 2
C/N=C(/C)C(O)(O)N(C)S -> C/N=C(/C)C(=O)N(C)S.O | 154 ± 3 | -30 ± 3
O=C[C@@H](CS)[C@@H](Cl)C(=O)O[SiH3] -> O=C[C@H]1CS[C@@](O)(O[SiH3])[C@@H]1Cl | 166 ± 3 | +17 ± 3
O=C[C@@H](CS)[C@@H](Cl)C(=O)O[SiH3] -> Cl.O=C/C(=C/C(=O)O[SiH3])CS | 247 ± 3 | +40 ± 3
O=C[C@@H](CS)[C@@H](Cl)C(=O)O[SiH3] -> O=CC(CS)/C(Cl)=C(\O)O[SiH3] | 303 ± 3 | +82 ± 3
O=C[C@@H](CS)[C@@H](Cl)C(=O)O[SiH3] -> O=C=C(Cl)C(C=O)CS.O[SiH3] | 334 ± 3 | +180 ± 3
O=C[C@@H](CS)[C@@H](Cl)C(=O)O[SiH3] -> O=C(O[SiH3])[C@H](Cl)[C@H]1COSC1 | 375 ± 3 | +40 ± 3
CC1=C(F)[C@@]2(N)[C@@H](C)N12 -> CC1=NC(C)C(N)=C1F | 44 ± 3 | -232 ± 3
CC1=C(F)[C@@]2(N)[C@@H](C)N12 -> C=C[C@@]1(N)N=C(C)[C@@H]1F | 182 ± 3 | -110 ± 3
CC1=C(F)[C@@]2(N)[C@@H](C)N12 -> C=CN1C(N)=C(F)C1C | 221 ± 3 | -47 ± 3
O=N[C@@]12C[C@@H]1NO2 -> [O-]/N=C1\CC=[NH+]O1 | 51 ± 9 | -9 ± 2
O=N[C@@]12C[C@@H]1NO2 -> [O-]/N=C1/CC=[NH+]O1 | 55 ± 9 | -1 ± 9